Calculated reactions and barriers (electronic energies, gas phase; reactants and products apart; closed-shell steps only; ±0.6 kcal/mol)

CC(C)(C#N)[CH2:3][N:1](C)[OH:2]>>CC(C)(C#N)/[CH:3]=[N:1]/C.[OH2:2]
broken N1–O2, C3–H4; formed O2–H4
Ea = 60 kcal/mol; ΔE -23 kcal/mol

CN(CC(C)(C)[C:2]#[N:3])[OH:1]>>CN1CC(C)(C)[C:2](=[NH:3])[O:1]1
broken O1–H4; formed O1–C2, N3–H4
Ea = 65 kcal/mol; ΔE -5 kcal/mol

CN(CC(C)(C)C#[N:2])[OH:1]>>CN1CC(C)(C)[C][NH:2][O:1]1
broken O1–H3; formed O1–N2, N2–H3
Ea = 81 kcal/mol; ΔE +69 kcal/mol

CC(C)(C#N)[CH2:3][N:1](C)[OH:2]>>CC(C)(C#N)[CH:3]([NH:1]C)[OH:2]
broken N1–O2, C3–H4; formed N1–H4, O2–C3
Ea = 88 kcal/mol; ΔE -35 kcal/mol


CC(S)[C:2]#[C:3]S.CC1([OH:1])CN2SN21>>C[C@H](S)/[CH:2]=[C:3](\S)[O:1][C@]1(C)CN2SN21
broken O1–H4; formed O1–C3, H4–C2
Ea = 55 kcal/mol; ΔE -26 kcal/mol


C[C@@H](C[C@H](C)[OH:3])[C:2]#[CH:1]>>C[C@H]1C[C@H](C)[O:3][C:2]1=[CH2:1]
broken O3–H4; formed C1–H4, C2–O3
Ea = 58 kcal/mol; ΔE -28 kcal/mol

C#C[C@@H](C)C[C@H:1]([CH3:2])[OH:3]>>C#CC(C)C[CH:1]=[CH2:2].[OH2:3]
broken C1–O3, C2–H4; formed O3–H4
Ea = 71 kcal/mol; ΔE +16 kcal/mol

C#C[C@@H](C)[CH2:1][C@H:2](C)[OH:3]>>C#CC(C)/[CH:1]=[CH:2]/C.[OH2:3]
broken C1–H4, C2–O3; formed O3–H4
Ea = 72 kcal/mol; ΔE +14 kcal/mol

C#C[C@@H](C)[CH2:1][C@H:2](C)[OH:3]>>C#CC(C)[CH3:1].C[CH:2]=[O:3]
broken C1–C2, O3–H4; formed C1–H4
Ea = 93 kcal/mol; ΔE +14 kcal/mol


C/[C:1](C[SH:3])=[CH:2]\F>>C[C:1]1([CH2:2]F)C[S:3]1
broken S3–H4; formed C1–S3, C2–H4
Ea = 57 kcal/mol; ΔE -4 kcal/mol

C/C(=C\F)[CH2:1][SH:2]>>C/C(=C\F)[CH:1]=[S:2].[H:3][H:4]
broken C1–H3, S2–H4; formed H3–H4
Ea = 86 kcal/mol; ΔE +29 kcal/mol

C/[C:1](=[CH:2]\[F:3])[CH2:4]S>>C/[C:1](=[CH:2]\[CH2:4]S)[F:3]
broken C1–C4, C2–F3; formed C1–F3, C2–C4
Ea = 114 kcal/mol; ΔE -2 kcal/mol


C[C@:1]([C@H](O)C#N)([OH:2])[O:3]N>>C[C:1](C(O)C#N)=[O:2].N[OH:3]
broken C1–O3, O2–H4; formed O3–H4
Ea = 52 kcal/mol; ΔE +17 kcal/mol

C[C@@:1](ON)([OH:2])[C@H:3](O)C#[N:4]>>C[C:1](ON)=[O:2].O[CH:3]=C=[NH:4]
broken C1–C3, O2–H5; formed N4–H5
Ea = 60 kcal/mol; ΔE +36 kcal/mol

C[C@](O)(O[NH2:1])[C@H](O)[C:2]#[N:3]>>C[C@]1(O)O[NH:1][C:2](=[NH:3])[C@H]1O
broken N1–H4; formed N1–C2, N3–H4
Ea = 67 kcal/mol; ΔE -4 kcal/mol

C[C@](ON)([C@H](O)[C:2]#[N:3])[OH:1]>>C[C@]1(ON)[C@H](O)[C:2](=[NH:3])[O:1]1
broken O1–H4; formed O1–C2, N3–H4
Ea = 83 kcal/mol; ΔE +14 kcal/mol


O=C1C[CH:1]2C=C1[O:2]2>>O=C1C[CH:1]=CC1=[O:2]
broken C1–O2
Ea = 15 kcal/mol; ΔE -99 kcal/mol